[1,2] hydrogen shift, calculated barrier and reaction energy (electronic energies, gas phase; closed-shell steps only)

barrier, reaction energy in kJ/mol
CN1CN=C=C1C=O>>Cn1c[nH+][c-]c1C=O  149 ± 9  -141 ± 9
CN(CN)C1(C)CN1>>CN(CN)C1(C)[CH-][NH2+]1  315 ± 2  203 ± 2
O=C1NCC[C@@H]2CCN[C@H]12>>[O-]C1=C2[NH2+]CCC2CCN1  280 ± 3  145 ± 3
CN1C=NC(N)(F)C=C1F>>CN1[C]NC(N)(F)C=C1F  308 ± 3  98 ± 3
C[C@@]1(NS)C[C@@H]1/C=C/Cl>>C[C@@]1([NH2+][S-])C[C@@H]1/C=C/Cl  184 ± 3  53 ± 3
C1=NN2CC2CN1>>[C]1NCC2CN2N1  286 ± 2  96 ± 2